Calculated reaction path (electronic energies, gas phase; ±0.03 eV)

CC(C)SC1CC1 → C=CCSC(C)C

Start (Å)
C 2.492 -0.662 0.995
C 1.338 0.087 0.348
C 1.258 -0.197 -1.143
S -0.169 -0.397 1.245
C -1.392 0.631 0.483
C -2.814 0.153 0.575
C -2.120 0.175 -0.755
H 3.431 -0.370 0.528
H 2.369 -1.738 0.866
H 2.556 -0.450 2.062
H 1.471 1.158 0.511
H 2.193 0.093 -1.624
H 1.094 -1.261 -1.316
H 0.447 0.356 -1.612
H -1.233 1.695 0.598
H -2.980 -0.808 1.036
H -3.573 0.895 0.772
H -2.409 0.931 -1.469
H -1.820 -0.773 -1.172

Saddle point (Å), 2.87 eV above the start
C -2.034 0.796 1.873
C -1.217 0.104 0.795
C -2.017 -0.107 -0.476
S 0.277 1.133 0.527
C 1.106 0.374 -0.771
C 3.327 -0.744 -1.529
C 2.406 -0.299 -0.549
H -1.444 0.969 2.772
H -2.399 1.758 1.512
H -2.894 0.182 2.139
H -0.854 -0.857 1.167
H -1.426 -0.603 -1.243
H -2.886 -0.732 -0.266
H -2.364 0.849 -0.869
H 0.643 0.278 -1.744
H 3.055 -0.796 -2.574
H 4.242 -1.216 -1.212
H 1.641 -1.161 -0.437
H 2.800 -0.146 0.453

Product (Å), -0.21 eV from the start
C -2.007 0.857 1.758
C -1.259 -0.023 0.768
C -2.039 -0.189 -0.526
S 0.370 0.733 0.500
C 1.139 -0.517 -0.570
C 3.406 -0.006 -1.466
C 2.624 -0.411 -0.466
H -1.470 0.939 2.701
H -2.139 1.860 1.349
H -2.994 0.439 1.954
H -1.082 -1.003 1.218
H -1.511 -0.817 -1.240
H -3.006 -0.653 -0.324
H -2.212 0.784 -0.988
H 0.817 -0.382 -1.602
H 2.990 0.269 -2.425
H 4.477 0.062 -1.347
H 0.799 -1.493 -0.221
H 3.057 -0.665 0.494

Changing bonds at start, saddle and product (Å; atoms numbered as listed): C5-C6 1.50, 2.60, 2.49; C7-H18 1.08, 1.16, 2.14; C5-H18 2.22, 1.66, 1.09


CC(C)(C)C(C=[NH2+])CCl → CC(C)=CCCl.CC=[NH2+]

Start (Å)
C 1.664 0.295 -0.247
C 0.325 0.657 0.267
C 0.213 0.651 1.784
Cl 1.352 1.803 2.549
N 2.707 0.085 0.469
H 1.791 0.178 -1.315
H 0.148 1.678 -0.096
H -0.776 0.968 2.088
H 0.413 -0.330 2.210
H 2.691 0.257 1.472
H 3.586 -0.176 0.043
C -2.122 0.035 0.144
C -0.743 -0.253 -0.448
C -0.401 -1.731 -0.264
C -0.783 0.091 -1.939
H -2.875 -0.476 -0.454
H -2.221 -0.331 1.165
H -2.352 1.102 0.129
H 0.547 -1.999 -0.735
H -0.356 -2.014 0.788
H -1.170 -2.343 -0.733
H 0.142 -0.149 -2.464
H -1.007 1.146 -2.097
H -1.568 -0.491 -2.417

Saddle point (Å), 2.55 eV above the start
C 1.069 0.559 -0.414
C 0.084 0.768 0.704
C 0.491 0.365 2.104
Cl 1.825 1.403 2.656
N 2.090 -0.321 -0.172
H 1.237 1.444 -1.015
H -0.283 1.790 0.699
H -0.339 0.506 2.791
H 0.827 -0.665 2.171
H 2.480 -0.288 0.758
H 2.793 -0.406 -0.890
C -2.113 0.411 -0.536
C -0.810 -0.148 -0.061
C -0.771 -1.597 0.297
C 0.098 -0.162 -1.877
H -2.574 -0.212 -1.298
H -2.767 0.420 0.341
H -2.023 1.434 -0.890
H 0.249 -1.980 0.324
H -1.201 -1.706 1.296
H -1.364 -2.188 -0.397
H 1.063 -0.364 -2.334
H -0.382 0.671 -2.377
H -0.473 -1.078 -1.983

Product (Å), 0.37 eV from the start
C 1.516 0.488 -1.259
C -0.826 0.728 1.393
C -0.133 0.490 2.685
Cl 1.681 0.483 2.467
N 1.981 -0.453 -0.529
H 1.049 1.306 -0.721
H -0.953 1.765 1.107
H -0.308 1.288 3.397
H -0.364 -0.464 3.141
H 1.905 -0.385 0.494
H 2.436 -1.257 -0.941
C -2.075 0.129 -0.653
C -1.333 -0.229 0.600
C -1.238 -1.699 0.881
C 1.592 0.505 -2.726
H -1.613 -0.342 -1.526
H -3.095 -0.255 -0.609
H -2.124 1.204 -0.810
H -0.869 -2.227 -0.001
H -0.594 -1.943 1.720
H -2.230 -2.103 1.084
H 2.159 1.386 -3.032
H 0.588 0.627 -3.132
H 2.054 -0.390 -3.132

Bond lengths, start to saddle to product (Å; atoms in order): C1-C2 1.48, 1.50, 3.55; C13-C15 1.53, 2.03, 4.49; C1-C15 2.98, 1.90, 1.47


CC[C@@]1([C@H](O)F)OC[C@@]1(C)F → CC[C@@]1(C=O)OC[C@@]1(C)F.F (loss of hydrogen fluoride)

Start (Å)
C 0.187 2.379 0.556
C 0.705 1.079 1.162
C 0.501 -0.108 0.253
C 1.177 0.050 -1.116
O 1.398 -1.160 -1.716
F 2.386 0.705 -0.938
O 0.966 -1.349 0.855
C -0.344 -1.956 0.738
C -0.946 -0.672 0.177
C -1.698 -0.711 -1.123
F -1.767 -0.067 1.118
H 0.264 3.188 1.281
H -0.862 2.289 0.275
H 0.762 2.668 -0.322
H 1.772 1.153 1.372
H 0.195 0.873 2.101
H 0.586 0.664 -1.792
H 1.696 -1.748 -1.007
H -0.339 -2.801 0.049
H -0.741 -2.248 1.707
H -1.107 -1.186 -1.901
H -1.959 0.299 -1.434
H -2.620 -1.274 -0.982

Saddle point (Å), 2.14 eV above the start
C 0.193 2.368 0.417
C 0.685 1.099 1.104
C 0.430 -0.169 0.320
C 1.022 -0.158 -1.061
O 1.334 -1.253 -1.660
F 2.789 0.118 -0.800
O 0.817 -1.345 1.037
C -0.464 -1.972 0.812
C -1.049 -0.685 0.238
C -1.810 -0.717 -1.058
F -1.829 -0.036 1.179
H 0.292 3.215 1.091
H -0.860 2.287 0.146
H 0.767 2.599 -0.479
H 1.758 1.148 1.285
H 0.192 0.979 2.066
H 0.833 0.738 -1.655
H 2.445 -0.880 -1.376
H -0.385 -2.783 0.088
H -0.924 -2.308 1.739
H -1.242 -1.234 -1.828
H -2.035 0.295 -1.391
H -2.749 -1.246 -0.905

Product (Å), 0.27 eV from the start
C -0.180 2.624 0.482
C 0.559 1.420 1.057
C 0.504 0.162 0.203
C 1.081 0.389 -1.172
O 1.831 -0.387 -1.720
F 1.580 -3.006 -1.266
O 1.145 -0.947 0.846
C -0.105 -1.650 1.029
C -0.859 -0.604 0.212
C -1.457 -1.040 -1.096
F -1.832 0.051 0.945
H -0.212 3.422 1.220
H -1.207 2.368 0.225
H 0.307 3.027 -0.404
H 1.613 1.653 1.220
H 0.140 1.162 2.030
H 0.784 1.316 -1.682
H 1.830 -2.106 -1.248
H -0.060 -2.650 0.602
H -0.407 -1.673 2.075
H -0.726 -1.591 -1.684
H -1.809 -0.180 -1.664
H -2.304 -1.695 -0.898

Changing bonds at start, saddle and product (Å; atoms numbered as listed): C4-F6 1.39, 1.81, 3.43; O5-H18 0.97, 1.21, 1.78; F6-H18 2.55, 1.20, 0.93